Calculated start, saddle point and product (electronic energies, gas phase; ±0.6 kcal/mol)

CC#C[C@@H](C)[C@H](C)N → CC=C=CC.CC=N

Reactant (Å):
C -1.913 -2.041 1.981
C -1.113 -0.999 1.344
C -0.471 -0.116 0.828
C 0.333 0.929 0.188
C 1.683 1.080 0.887
C 0.492 0.654 -1.327
C -0.848 0.721 -2.037
N 1.132 -0.614 -1.653
H -1.423 -3.010 1.907
H -2.891 -2.120 1.508
H -2.065 -1.818 3.036
H -0.207 1.876 0.283
H 1.547 1.314 1.940
H 2.257 0.156 0.827
H 2.260 1.881 0.424
H 1.137 1.445 -1.718
H -0.708 0.583 -3.107
H -1.509 -0.064 -1.670
H -1.336 1.680 -1.864
H 0.592 -1.373 -1.254
H 2.055 -0.668 -1.244

Transition state (Å), 51.5 kcal/mol above it:
C -1.283 -2.458 1.497
C -0.696 -1.264 0.842
C -0.494 -0.024 0.998
C 0.045 1.152 0.576
C 1.368 1.627 1.124
C 0.468 0.351 -1.427
C -0.747 0.874 -2.135
N 0.602 -0.974 -1.392
H -0.648 -3.331 1.346
H -2.256 -2.687 1.065
H -1.411 -2.303 2.567
H -0.641 1.927 0.254
H 1.257 2.088 2.106
H 2.061 0.793 1.223
H 1.813 2.371 0.461
H 1.359 0.970 -1.405
H -0.680 0.636 -3.196
H -1.639 0.386 -1.741
H -0.852 1.951 -2.025
H -0.157 -1.363 -0.394
H 1.533 -1.228 -1.069

Product (Å), at 18.6 kcal/mol:
C -1.439 -2.024 1.835
C -0.757 -1.173 0.802
C -0.432 0.083 0.976
C -0.088 1.336 1.139
C 1.238 1.784 1.687
C 0.767 -0.092 -2.347
C -0.571 0.483 -2.666
N 0.927 -1.340 -2.157
H -0.829 -2.894 2.076
H -2.394 -2.392 1.457
H -1.621 -1.463 2.748
H -0.800 2.109 0.868
H 1.103 2.367 2.599
H 1.871 0.930 1.914
H 1.757 2.421 0.970
H 1.596 0.617 -2.286
H -0.536 1.016 -3.617
H -1.317 -0.304 -2.717
H -0.857 1.204 -1.899
H -0.514 -1.631 -0.153
H 1.903 -1.543 -1.951

Bond lengths, start to saddle to product (Å; atoms in order): C4–C6 1.55, 2.20, 3.86; N8–H20 1.01, 1.31, 2.49; C2–H20 3.13, 1.35, 1.09


COC(N)C(C)=C=S → C/C(C=S)=C\N.C=O (loss of formaldehyde)

Reactant (Å):
C -1.581 -1.273 -0.623
O -0.254 -0.973 -1.011
C 0.088 0.394 -0.796
N 1.313 0.697 -1.468
C 0.223 0.670 0.689
C 1.360 0.032 1.439
C -0.672 1.425 1.278
S -1.753 2.324 1.956
H -1.750 -2.319 -0.855
H -1.736 -1.107 0.445
H -2.297 -0.659 -1.179
H -0.704 1.023 -1.213
H 2.047 0.081 -1.142
H 1.201 0.525 -2.459
H 2.310 0.471 1.136
H 1.387 -1.037 1.228
H 1.249 0.172 2.510

Transition state (Å), 41.8 kcal/mol above it:
C -1.868 -0.968 -0.797
O -0.641 -1.268 -1.016
C 0.296 0.199 -0.895
N 1.540 0.006 -1.425
C 0.211 0.475 0.528
C 1.471 0.608 1.335
C -1.011 0.490 1.139
S -1.683 1.014 2.532
H -2.507 -1.727 -0.352
H -1.783 -0.133 0.455
H -2.348 -0.185 -1.392
H -0.353 0.763 -1.561
H 2.175 -0.537 -0.867
H 1.567 -0.223 -2.402
H 2.175 1.288 0.856
H 1.971 -0.354 1.478
H 1.217 0.997 2.318

Product (Å), at -5.1 kcal/mol:
C -2.821 -1.586 -0.690
O -2.084 -1.319 -1.609
C 0.864 0.295 -0.894
N 2.126 -0.002 -1.279
C 0.511 0.667 0.371
C 1.528 0.742 1.467
C -0.873 0.929 0.582
S -1.621 1.291 1.997
H -3.355 -2.547 -0.650
H -1.478 0.852 -0.319
H -2.986 -0.886 0.143
H 0.109 0.224 -1.666
H 2.852 -0.088 -0.593
H 2.289 -0.412 -2.178
H 2.322 1.450 1.217
H 1.991 -0.232 1.645
H 1.056 1.066 2.390

Changing bonds at start, saddle and product (Å; atoms numbered as listed): C1–H10 1.09, 1.51, 2.81; O2–C3 1.43, 1.74, 3.44; C7–H10 2.87, 1.20, 1.09


CN1[C@@H]2N[C@@H]2[C@]1(C)CCl → CN1C=[NH+][CH-]C1(C)CCl (ring opening)

Reactant (Å):
C 1.808 -0.682 0.621
N 0.946 0.395 0.170
C 0.330 1.237 1.183
N -0.663 0.582 2.007
C -1.044 0.980 0.659
C -0.398 0.127 -0.440
C -0.472 0.844 -1.781
C -0.822 -1.312 -0.680
Cl -1.255 -2.286 0.759
H 2.697 -0.239 1.066
H 1.349 -1.355 1.355
H 2.129 -1.277 -0.234
H 0.811 2.132 1.546
H -0.524 -0.416 2.100
H -1.874 1.656 0.520
H -0.106 1.860 -1.661
H -1.499 0.877 -2.149
H 0.152 0.342 -2.521
H -1.707 -1.326 -1.311
H -0.026 -1.854 -1.186

Transition state (Å), 34.0 kcal/mol above it:
C 1.971 -0.393 0.196
N 0.729 0.346 0.345
C 0.376 0.927 1.523
N -0.938 0.858 1.894
C -1.495 0.875 0.532
C -0.557 0.075 -0.347
C -0.514 0.664 -1.748
C -0.815 -1.420 -0.468
Cl -0.896 -2.267 1.105
H 2.736 0.103 0.790
H 1.873 -1.423 0.547
H 2.281 -0.389 -0.848
H 1.151 1.406 2.115
H -1.186 0.060 2.464
H -1.550 1.908 0.187
H -0.171 1.696 -1.695
H -1.520 0.653 -2.169
H 0.148 0.105 -2.409
H -1.767 -1.585 -0.961
H -0.025 -1.914 -1.032

Product (Å), at 2.7 kcal/mol:
C 1.974 -0.388 0.128
N 0.735 0.270 0.448
C 0.427 0.692 1.713
N -0.846 1.016 1.750
C -1.538 0.693 0.586
C -0.499 0.063 -0.331
C -0.408 0.708 -1.715
C -0.776 -1.437 -0.568
Cl -0.746 -2.372 0.949
H 2.775 0.039 0.729
H 1.934 -1.465 0.313
H 2.219 -0.217 -0.919
H 1.102 0.682 2.549
H -1.286 1.393 2.571
H -2.233 1.433 0.216
H -0.149 1.759 -1.609
H -1.373 0.638 -2.218
H 0.335 0.220 -2.348
H -1.774 -1.541 -0.985
H -0.045 -1.897 -1.233

Bond lengths, start to saddle to product (Å; atoms in order): C3–C5 1.49, 2.12, 2.27